Calculated start, saddle point and product (gas phase, no zero-point energy; ±0.7 kcal/mol)

C=C=C(C)/C=C1\SCN1O → C=C1S/C(=[N+](\[CH2-])O)C=C1C ([1,6] shift of a group)

Start (Å)
C 1.27 -1.65 2.23
C 1.06 -1.40 0.97
C 0.89 -1.14 -0.31
C 1.21 -2.16 -1.37
C 0.38 0.15 -0.77
C -0.37 0.97 -0.02
S -1.07 0.85 1.59
C -2.02 2.15 0.71
N -0.96 2.22 -0.31
O -1.47 2.31 -1.63
H 0.49 -2.06 2.86
H 2.23 -1.46 2.69
H 0.32 -2.41 -1.94
H 1.95 -1.76 -2.07
H 1.61 -3.07 -0.93
H 0.57 0.45 -1.80
H -2.17 3.07 1.25
H -2.94 1.76 0.29
H -1.07 3.12 -1.96

Saddle point (Å), 20.3 kcal/mol above the start
C 0.99 -1.65 2.12
C 0.49 -1.09 1.03
C 0.88 -0.98 -0.31
C 1.35 -2.15 -1.11
C 0.56 0.25 -0.92
C -0.32 1.00 -0.17
S -0.92 0.48 1.34
C -2.02 2.12 0.64
N -1.02 2.16 -0.40
O -1.47 2.30 -1.74
H 0.43 -1.69 3.05
H 2.01 -2.04 2.16
H 0.51 -2.71 -1.53
H 1.97 -1.82 -1.94
H 1.93 -2.84 -0.49
H 0.80 0.50 -1.94
H -1.96 2.94 1.35
H -3.02 1.92 0.26
H -1.28 3.22 -1.94

Product (Å), -10.9 kcal/mol from the start
C 0.73 -2.06 1.97
C 0.35 -1.12 1.09
C 0.84 -0.93 -0.27
C 1.84 -1.86 -0.86
C 0.27 0.13 -0.90
C -0.70 0.81 -0.12
S -0.85 0.12 1.48
C -2.10 2.74 0.31
N -1.42 1.87 -0.46
O -1.44 2.12 -1.84
H 0.31 -2.13 2.96
H 1.49 -2.79 1.68
H 1.46 -2.88 -0.89
H 2.09 -1.56 -1.88
H 2.76 -1.87 -0.27
H 0.49 0.43 -1.91
H -1.94 2.67 1.37
H -2.98 3.18 -0.12
H -1.30 3.07 -1.88

Changing bonds at start, saddle and product (Å; atoms numbered as listed): S7-C8 1.84, 2.10, 3.12; C2-S7 3.16, 2.13, 1.77